[R]CF with nitrone (addition): computed barriers against R (electronic energies, gas phase; relative to separate molecules; lowest routes found; ±3 kJ/mol)

R = methyl: C=[N+](C)[O-].CCF → CC(F)CN(C)O

R,barrier / kJ/mol,reaction energy / kJ/mol
4-cyanophenyl,166,-97
trifluoromethyl,168,-91
dihydroxyboryl,193,-81
phenoxy,197,-98
methyl,200,-92